Easiest reactions found, calculated (gas phase, electronic energies; products apart; closed-shell steps only; ±0.02 eV)

{
  "reactant": "C=C(Cl)C(=C\\C)/C(C)=N/C",
  "reactions_ev": [
    {
      "product": "C/N=C(\\C)C1=C(Cl)CC1C",
      "barrier": 1.95,
      "reaction_energy": 0.04,
      "type": "ring closure (ring of 4)"
    },
    {
      "product": "C=C=C(C=C)/C(C)=N/C.Cl",
      "barrier": 2.46,
      "reaction_energy": 1.29,
      "type": "loss of hydrogen chloride"
    },
    {
      "product": "C=C/C(C(=C)Cl)=C(/C)NC",
      "barrier": 2.64,
      "reaction_energy": 0.11,
      "type": "[1,5] hydrogen shift"
    },
    {
      "product": "C#CC(=C\\C)/C(C)=N/C.Cl",
      "barrier": 2.65,
      "reaction_energy": 1.21,
      "type": "loss of hydrogen chloride"
    },
    {
      "product": "C=C(Cl)C1(/C(C)=N/C)CC1",
      "barrier": 2.93,
      "reaction_energy": 0.28
    },
    {
      "product": "C=C1/C(=C/C)C(C)(Cl)N1C",
      "barrier": 3.48,
      "reaction_energy": 0.11
    }
  ]
}

---

{
  "reactant": "C=C(C)C(N=O)OC",
  "reactions_ev": [
    {
      "product": "C=C(C)/C(=[NH+]\\[O-])OC",
      "barrier": 1.89,
      "reaction_energy": -0.29,
      "type": "[1,2] hydrogen shift"
    },
    {
      "product": "C=C(C)/C=N/O.C=O",
      "barrier": 1.95,
      "reaction_energy": -0.37,
      "type": "loss of formaldehyde"
    },
    {
      "product": "C=O.CC(C)=CN=O",
      "barrier": 2.27,
      "reaction_energy": 0.19,
      "type": "loss of formaldehyde"
    },
    {
      "product": "C=C(C)C=O.CN=O",
      "barrier": 2.48,
      "reaction_energy": 0.03
    },
    {
      "product": "COC1=NOCC1C",
      "barrier": 2.49,
      "reaction_energy": -1.36
    },
    {
      "product": "C=C(C)/C(=N\\O)OC",
      "barrier": 2.61,
      "reaction_energy": -0.92,
      "type": "[1,3] hydrogen shift"
    }
  ]
}

---

{
  "reactant": "N=C1C=COC1",
  "reactions_ev": [
    {
      "product": "O=C/C=C1\\CN1",
      "barrier": 2.42,
      "reaction_energy": 1.25,
      "type": "[1,5] shift of a group"
    },
    {
      "product": "NC1=C=COC1",
      "barrier": 3.27,
      "reaction_energy": 1.86,
      "type": "[1,3] hydrogen shift"
    },
    {
      "product": "Nc1ccoc1",
      "barrier": 3.44,
      "reaction_energy": -0.25
    },
    {
      "product": "CO/C=C\\C#N",
      "barrier": 3.6,
      "reaction_energy": 0.2
    },
    {
      "product": "C=COCC#N",
      "barrier": 4.5,
      "reaction_energy": 0.44
    }
  ]
}